Loss of ammonia, calculated (gas phase, no zero-point energy; products apart; closed-shell steps only; from a machine-learned potential, ±0.7 kcal/mol)

(reaction energy; kcal/mol)
- NC1CCCC(=O)C1 → N.O=C1CC=CCC1: 16
- CC(=C=CN)C(C)N → C=CC(C)=C=CN.N: 14
- NC(=O)[C@@H]1CCC[C@H]1OS(=O)(=O)O → N.O=C=C1CCCC1OS(=O)(=O)O: 44
- C[C@H](N)C[C@@H](N)C(=O)[C@@H](C)S → C/C=C/[C@@H](N)C(=O)[C@@H](C)S.N: 17
- C#C/C(OC(N)O)=C(\Br)OC → C#C/C(OC=O)=C(\Br)OC.N: 2
- CC(=N)[C@@](N)(F)[C@H]1N[C@H]1C → CC(=N)/C(F)=C1/NC1C.N: 29